Easiest computed reactions found for CC(=O)c1ccccn1, by partner (gas phase, no zero-point energy; relative to the pair in contact; products in contact; closed-shell steps only; machine-learned potential, ±3 kJ/mol)

| partner | products | barrier (kJ/mol) | reaction energy (kJ/mol) |
|---|---|---|---|
| chloride | CC([O-])=C=C/C=C\C#N.Cl | 403 | +304 |
| methoxymethyl cation | C/[O+]=C(\C)c1ccccn1.C=O | 32 | -70 |
| hydroxide | CC(=O)C1=CC=C=C[N-]1.O | 11 | -1 |
| acetate | C=C([O-])c1ccccn1.CC(=O)O | 63 | +57 |
| fluoride | C/C([O-])=C1\N=CC=CC1F | 49 | +37 |